Reactions found by calculation (gas phase, no zero-point energy; reactants and products apart; closed-shell steps only; from a machine-learned potential, ±0.6 kcal/mol)

C(/N=[C:4]1/CN1)=[S:3].O=C(O)[CH:2]=[CH2:1]>>O=C(O)[C@@H:2]1[CH2:1][C@@:4]2(CN2)N=C[S:3]1
formed C1-C4, C2-S3
reaction energy -53.2 kcal/mol; activation energy 6.5 kcal/mol

* * *

C=C(C)CO[B:1](O[NH2:3])[CH3:2]>>C=C(C)CO[B:1]1O[NH:3]1.[CH4:2]
broken B1-C2, N3-H4; formed B1-N3, C2-H4
reaction energy 23.3 kcal/mol; activation energy 73.9 kcal/mol

CB(OC[C:2](C)=[CH2:1])O[NH2:3]>>CB1OC[CH:2](C)[CH2:1][NH:3]O1
broken N3-H4; formed C1-N3, C2-H4
reaction energy -14.9 kcal/mol; activation energy 89.5 kcal/mol

C[C:2](COB(ON)[CH3:3])=[CH2:1]>>C[CH:2]1COB(ON)[CH2:3][CH2:1]1
broken C3-H4; formed C1-C3, C2-H4
reaction energy -19.3 kcal/mol; activation energy 105.5 kcal/mol